Lowest calculated barriers found (electronic energies, gas phase; closed-shell steps only; ±0.6 kcal/mol)

CC1NC(C)(C)CCO1
* C/C=N/C(C)(C)CCO, activation energy 59.4 kcal/mol   ΔE 10.5 kcal/mol
* C=COCCC(C)(C)N, activation energy 77.1 kcal/mol   ΔE 20.8 kcal/mol
* CC(C)=CCOC(C)N, activation energy 78.0 kcal/mol   ΔE 17.3 kcal/mol
* C=CC(C)(C)NC(C)O, activation energy 83.9 kcal/mol   ΔE 17.0 kcal/mol
* CCOC(C)N=C(C)C, activation energy 108.5 kcal/mol   ΔE 15.2 kcal/mol